Computed reactions, easiest found (gas phase, electronic energies; products apart; machine-learned potential)

reaction, barrier, reaction energy (kcal/mol)
CN[C@]1(C)N[C@@H]1N >> C/N=C(\C)C(N)N  42.3 ± 0.5  -16.0 ± 0.5
CN[C@]1(C)N[C@@H]1N >> CNC(C)(N)C=N  61.3 ± 0.5  -13.1 ± 0.5
C=C1SC1(CO)CC#CC >> CC#CCC1(CO)CC1=S  38.1 ± 2.1  10.9 ± 0.7
C=C1SC1(CO)CC#CC >> C=O.CC#CCC1=C(C)S1  57.3 ± 0.7  40.6 ± 0.7
C=C1SC1(CO)CC#CC >> C#CC(S)(CO)CC#CC  69.4 ± 0.7  12.9 ± 0.7
C=C1SC1(CO)CC#CC >> C=C1S/C1=C/O.C=C=CC  69.7 ± 0.7  35.9 ± 0.7
C=C1SC1(CO)CC#CC >> C=C1SC1CC#CC.C=O  86.6 ± 0.7  23.0 ± 0.7